Reactions found by calculation (electronic energies, gas phase; reactants and products apart; closed-shell steps only)

C[S:2]([CH:1]=O)=[O:3].C[SH:4] → C[S:2][OH:3].C[S:4][CH:1]=O (exchange): broken C1–S2, S4–H5; formed C1–S4, O3–H5; ΔE -18 ± 1 kcal/mol, activation energy 13 ± 1 kcal/mol

CS(=O)[CH:1]=[O:2].[CH3:3][SH:4] → CS(=O)[CH:1]([O:2][CH3:3])[SH:4] (two become one): broken C3–S4; formed C1–S4, O2–C3; ΔE -8 ± 1 kcal/mol, activation energy 63 ± 1 kcal/mol

---

CC(=O)O[CH:1]=[O:2].O[NH2:3] → CC(=O)O[CH:1]([OH:2])[NH:3]O (addition): broken N3–H4; formed C1–N3, O2–H4; ΔE -15 ± 1 kcal/mol, activation energy 24 ± 1 kcal/mol

C[C:1](OC=O)=[O:2].O[NH2:3] → C[C:1](OC=O)([OH:2])[NH:3]O (addition): broken N3–H4; formed C1–N3, O2–H4; ΔE -12 ± 1 kcal/mol, activation energy 32 ± 1 kcal/mol

---

Cl[CH:1]=[O:2].[ClH:3] → Cl[CH:1]([OH:2])[Cl:3] (addition): broken Cl3–H4; formed C1–Cl3, O2–H4; ΔE -3 ± 1 kcal/mol, activation energy 34 ± 1 kcal/mol

O=[CH:1]Cl.[ClH:2] → O=[C:1](Cl)[Cl:2].[H:3][H:4] (exchange): broken C1–H3, Cl2–H4; formed C1–Cl2, H3–H4; ΔE 17 ± 1 kcal/mol, activation energy 75 ± 1 kcal/mol

---

CN(O)C(Br)[CH3:1].OC(C(Cl)=[CH2:3])=[CH2:2] → CN(O)C(Br)[CH2:1][CH2:2]/C(O)=C(/Cl)[CH3:3] (addition): broken C1–H4; formed C1–C2, H4–C3; ΔE -24 ± 1 kcal/mol, activation energy 55 ± 2 kcal/mol